Calculated reactions, lowest barriers found (gas phase, no zero-point energy; products apart; closed-shell steps only)

Reactions of CC1=C=C(/N=C(/S)C=N)N=C1

| product | barrier (kcal/mol) | reaction energy (kcal/mol) |
|---|---|---|
| CC1=C/C(=N\C(S)=C=N)N=C1 | 11.2 ± 2.1 | -46.2 ± 2.1 |
| CC1=C=C(/N=C(/S)C#[NH+])[N-]C1 | 70.3 ± 2.3 | +17.9 ± 2.2 |

---

Reactions of C[C@@]1(F)N[C@@H]1C(=O)O

| product | barrier (kcal/mol) | reaction energy (kcal/mol) |
|---|---|---|
| CC1=NC1C(=O)O.F | 46.6 ± 0.6 | +17.1 ± 0.6 |
| C/C(F)=N\C=C(O)O | 48.8 ± 0.6 | +2.8 ± 0.6 |
| C=C1NC1C(=O)O.F | 65.8 ± 0.6 | +26.1 ± 0.6 |
| C/C(F)=N/CC(=O)O | 66.7 ± 0.6 | -15.8 ± 0.6 |
| CC1(F)CN1.O=C=O | 75.9 ± 0.6 | -3.7 ± 0.6 |
| C=C(F)C(N)C(=O)O | 76.1 ± 0.6 | -3.9 ± 0.6 |

---

Reactions of CCCC(C)(N)C(C)=O

| product | barrier (kcal/mol) | reaction energy (kcal/mol) |
|---|---|---|
| C/C(N)=C(\C)O.C=CC | 58.3 ± 0.6 | +30.8 ± 0.6 |
| CC/C=C(/C)C(C)=O.N | 68.0 ± 0.6 | +15.3 ± 0.6 |
| C=C(O)C(C)(N)CCC | 69.5 ± 0.6 | +11.8 ± 0.6 |
| C=C(N)CCC.CC=O | 84.2 ± 0.7 | +25.0 ± 0.6 |
| CC(=N)C(C)=O.CCC | 107.8 ± 0.6 | +15.6 ± 0.6 |

---

Reactions of N=CP1CCCC1N

| product | barrier (kcal/mol) | reaction energy (kcal/mol) |
|---|---|---|
| C=CCC(N)/P=C\N | 51.6 ± 0.6 | +16.0 ± 0.6 |
| C#N.NC1CCCP1 | 59.3 ± 0.6 | +10.0 ± 0.6 |
| N[C@@H]1CCCP2N[C@@H]12 | 63.7 ± 2.1 | -1.8 ± 0.6 |
| N.N=CP1C=CCC1 | 69.1 ± 0.6 | +11.6 ± 0.6 |
| C=NP1CCCC1N | 88.0 ± 2.1 | -2.3 ± 0.6 |
| CCCP(C=N)C=N | 104.9 ± 0.6 | +14.8 ± 0.6 |